Computed reactions and their energies (gas phase, no zero-point energy; relative to the pair in contact; products in contact; ±0.5 kcal/mol)

Reactions of C=C[O-].O=C=NCC1CO1
1. C=COCC1CN=C([O-])O1; ΔE = -29.2 kcal/mol
2. C=COC1CN=C([O-])OC1; ΔE = -22.6 kcal/mol
3. C=COCC1CO1.N#C[O-]; ΔE = -10.8 kcal/mol  (substitution at carbon)

Reactions of CN=C=O.O=[N+]=O
1. C=NC#[O+].O=[NH+][O-]; ΔE = -14.1 kcal/mol  (hydrogen transfer between molecules)
2. CO[N+](=O)N=C=O; ΔE = 0.0 kcal/mol

Reactions of C=[NH2+].O=C=NCF
1. O=C1[NH2+]CN1CF; ΔE = 0.5 kcal/mol  ([2+2] cycloaddition)
2. C=[NH+]C(=O)NCF; ΔE = -7.0 kcal/mol  (addition)
3. C=[NH+]/C(O)=N\CF; ΔE = 8.9 kcal/mol  (addition)
4. [NH2+]=CC(=O)NCF; ΔE = -12.3 kcal/mol  (addition)
5. [NH3+]CC(=O)/N=C/F; ΔE = -11.2 kcal/mol  (addition)
6. N#COC[NH2+]CF; ΔE = 31.5 kcal/mol

Reactions of CCN=C=O.[Br-]
1. CCBr.N#C[O-]; ΔE = 17.4 kcal/mol  (substitution at carbon)
2. CC1N=C1O.[Br-]; ΔE = 29.2 kcal/mol

Reactions of C=C[O-].CN=C=O
1. C=CO/C([O-])=N\C; ΔE = -9.1 kcal/mol  (addition)
2. C=COC.N#C[O-]; ΔE = -13.2 kcal/mol  (substitution at carbon)
3. C=N[C-]=O.CC=O; ΔE = 26.2 kcal/mol  (hydrogen transfer between molecules)

Reactions of CN=C=O.[F-]
1. CF.N#C[O-]; ΔE = -15.8 kcal/mol  (substitution at carbon)